Calculated reaction path (gas phase, no zero-point energy; machine-learned potential, ±0.6 kcal/mol)

CC1NCN(N)C1(N)N → CC(NCNN)C(=N)N

22
reactant, positions in Å
C 0.73 -2.29 0.37
C -0.13 -1.15 -0.12
N -1.37 -1.01 0.64
C -1.80 0.33 0.29
N -0.58 1.14 0.31
N -0.63 2.34 -0.42
C 0.54 0.25 -0.10
N 1.13 0.51 -1.40
N 1.54 0.37 0.94
H 1.02 -2.12 1.41
H 0.18 -3.23 0.30
H 1.63 -2.37 -0.23
H -0.42 -1.34 -1.16
H -1.14 -1.02 1.62
H -2.53 0.71 1.00
H -2.25 0.32 -0.71
H -1.05 3.05 0.18
H -1.23 2.25 -1.24
H 1.38 1.49 -1.46
H 0.47 0.32 -2.14
H 2.46 0.13 0.57
H 1.56 1.32 1.27

22
transition state, 49 kcal/mol above the reactant
C 0.71 -2.35 0.05
C -0.12 -1.12 -0.22
N -1.21 -0.98 0.75
C -1.71 0.35 0.54
N -0.53 1.22 0.25
N -0.71 2.29 -0.64
C 0.69 0.18 -0.09
N 1.44 0.47 -1.25
N 1.31 0.42 1.16
H 1.17 -2.27 1.04
H 0.09 -3.25 0.02
H 1.50 -2.45 -0.69
H -0.57 -1.17 -1.22
H -0.78 -1.01 1.67
H -2.27 0.73 1.40
H -2.35 0.38 -0.35
H -1.09 3.07 -0.13
H -1.39 2.03 -1.35
H 1.87 1.38 -1.18
H 0.92 0.39 -2.11
H 2.31 0.29 1.13
H 0.23 1.39 1.13

22
product, +4 kcal/mol relative to the reactant
C 0.49 -2.53 0.03
C 0.12 -1.06 -0.16
N -0.88 -0.67 0.81
C -1.66 0.48 0.43
N -0.86 1.63 0.00
N -1.65 2.78 -0.27
C 1.39 -0.22 -0.06
N 2.08 -0.08 -1.24
N 1.77 0.16 1.10
H 0.86 -2.68 1.04
H -0.39 -3.15 -0.12
H 1.27 -2.83 -0.67
H -0.31 -0.92 -1.15
H -0.41 -0.49 1.69
H -2.33 0.73 1.26
H -2.29 0.21 -0.43
H -2.47 2.81 0.35
H -2.00 2.69 -1.21
H 2.83 0.60 -1.23
H 1.52 -0.03 -2.07
H 2.65 0.68 1.06
H -0.22 1.87 0.75

Bond lengths, start to saddle to product (Å; atoms in order): N5-C7 1.49, 1.64, 2.91; N9-H22 1.01, 1.45, 2.64; N5-H22 2.35, 1.17, 1.01